Calculated reactions, lowest barriers found (gas phase, no zero-point energy; products apart; ±0.7 kcal/mol)

CO[C@H]1CCC[C@@H]1N=[N+]=[N-]

| product | barrier (kcal/mol) | reaction energy (kcal/mol) | kind |
|---|---|---|---|
| COC1=CCCC1.[N-]=[N+]=N | 44.7 | 13.6 |  |
| COC1C=CCC1.[N-]=[N+]=N | 45.4 | 18.8 |  |
| COC1CCC/C1=N\N=N | 60.4 | 8.5 | [1,4] hydrogen shift |
| C=CC(CCN=[N+]=[N-])OC | 96.6 | 16.8 |  |